[4+2] cycloaddition, calculated (gas phase, electronic energies; relative to separate molecules; closed-shell steps only; from a machine-learned potential, ±4 kJ/mol)

reaction energy in kJ/mol
- N#CP1C=CC1.O=C1CN=N1 → N#CP1C[C@@H]2OC3=NN(C3)[C@@H]21: 173
- C=Cc1c[nH]n(O)oo1.S=C=C=CS → ON1NC2C(=CCC(=S)/C2=C\S)OO1: -228
- N=C(F)N=C=S.NC/C=C/NO → NC[C@@H]1C(=S)N=C(F)N[C@H]1NO: -145
- C#CC(=C)SN.S=NOC1CC1 → NSC1=C=CN(OC2CC2)SC1: -71
- C=C=C(C)C=C.O=C(S)Cl → C=C1OC(S)(Cl)CC=C1C: -133
- B/C=C(\C)SC.C=C(F)C#CF → B[C@@H]1C(F)=C=C(F)C[C@@]1(C)SC: -131